Calculated reactions, lowest barriers found (gas phase, electronic energies; reactants and products apart; closed-shell steps only)

reaction, barrier, reaction energy (eV)
C[C@@]12OC[C@]1(S)CNS2 -> C=O.CC1=C(S)CNS1 | 2.28 ± 0.03 | 0.71 ± 0.03
C[C@@]12OC[C@]1(S)CNS2 -> C=C1SNCC1(S)CO | 2.32 ± 0.03 | -0.03 ± 0.03
C[C@@]12OC[C@]1(S)CNS2 -> C=C(S)CNSC(C)=O | 2.77 ± 0.03 | -0.37 ± 0.03
C[C@@]12OC[C@]1(S)CNS2 -> CC1OCC(=S)CNS1 | 2.92 ± 0.03 | 0.20 ± 0.03
C[C@@]12OC[C@]1(S)CNS2 -> COC1(C)SNCC1=S | 3.13 ± 0.03 | 0.16 ± 0.03
C[C@@]12OC[C@]1(S)CNS2 -> CNSC1(C)OCC1=S | 3.38 ± 0.03 | 0.82 ± 0.03
C[C@@]1(N)C=C[C@@H](N)C1 -> C[C@]1(N)C[C@H]1/C=C\N | 3.50 ± 0.09 | 0.76 ± 0.02
C[C@@]1(N)C=C[C@@H](N)C1 -> C=CC(N)CC(C)=N | 4.24 ± 0.02 | 0.49 ± 0.02
C[C@@]1(N)C=C[C@@H](N)C1 -> CC(=N)/C=C\C(C)N | 4.25 ± 0.02 | 0.36 ± 0.02
C[C@@]1(N)C=C[C@@H](N)C1 -> CC(C)(N)/C=C\C=N | 4.37 ± 0.02 | 0.48 ± 0.02
CC1(N=O)CCO1 -> CC1=[N+]([O-])OCC1 | 2.09 ± 0.09 | -0.02 ± 0.02
CC1(N=O)CCO1 -> CC(CC[O-])=[N+]=O | 2.24 ± 0.09 | 1.64 ± 0.09
CC1(N=O)CCO1 -> C=C(CCO)N=O | 2.87 ± 0.02 | -0.29 ± 0.02
CC1(N=O)CCO1 -> C=C(C)N=O.C=O | 3.03 ± 0.02 | 0.48 ± 0.02
O=[N+]([O-])/C=C\S.[SiH4] -> [O-]/[N+](=C/CS)O[SiH3] | 1.61 ± 0.02 | -1.65 ± 0.02
O=[N+]([O-])/C=C\S.[SiH4] -> ON(/C=C\S)O[SiH3] | 1.71 ± 0.02 | -1.27 ± 0.02
O=[N+]([O-])/C=C\S.[SiH4] -> O=[N+]([O-])C([SiH3])CS | 2.06 ± 0.02 | -1.26 ± 0.02
O=[N+]([O-])/C=C\S.[SiH4] -> [O-]/[N+](O)=C/C([SiH3])S | 2.08 ± 0.02 | -0.67 ± 0.02
CC1=C(C(=S)Cl)CN1 -> CC(=N)C1=C(Cl)SC1 | 1.21 ± 0.02 | -0.36 ± 0.02
CC1=C(C(=S)Cl)CN1 -> C=C(C(C)=N)C(=S)Cl | 1.27 ± 0.03 | -0.25 ± 0.02
CC1=C(C(=S)Cl)CN1 -> CC1(Cl)NCC1=C=S | 1.59 ± 0.02 | 0.49 ± 0.02
CC1=C(C(=S)Cl)CN1 -> CC(=N)C(=C=S)CCl | 1.63 ± 0.02 | -0.28 ± 0.03
CC1=C(C(=S)Cl)CN1 -> CC1=NC/C1=C(\S)Cl | 2.75 ± 0.02 | 0.27 ± 0.02
C=CC(F)(C=S)CC -> C/C=C(\F)C=S.C=C | 2.41 ± 0.02 | 0.88 ± 0.02
C=CC(F)(C=S)CC -> C=C/C(C=S)=C/C.F | 2.63 ± 0.02 | 0.38 ± 0.02
C=CC(F)(C=S)CC -> C=CC(=C=S)CC.F | 2.78 ± 0.02 | 0.36 ± 0.02
C=CC(F)(C=S)CC -> C=C=C(C=S)CC.F | 2.96 ± 0.02 | 0.72 ± 0.02
C=CC(F)(C=S)CC -> CC/C(F)=C/CC=S | 3.05 ± 0.09 | -0.17 ± 0.02
C=CC(F)(C=S)CC -> FC1(C=S)CCCC1 | 4.30 ± 0.03 | -0.81 ± 0.02
CN1CCNC(=O)O1 -> C=NCCNC(=O)O | 2.05 ± 0.02 | -1.38 ± 0.02
CN1CCNC(=O)O1 -> CN1CCN=C(O)O1 | 2.06 ± 0.02 | 0.57 ± 0.02
CN1CCNC(=O)O1 -> C/N=C/CNC(=O)O | 2.95 ± 0.02 | -1.44 ± 0.02
CN1CCNC(=O)O1 -> CN(O)CCN=C=O | 3.12 ± 0.02 | 0.50 ± 0.02
CN1CCNC(=O)O1 -> CN(CC=N)OC=O | 4.47 ± 0.02 | 1.06 ± 0.02
C=C(N)C(=O)C(=C)Cl -> [NH2+]=C1CCC(Cl)=C1[O-] | 1.29 ± 0.03 | -0.21 ± 0.02
C=C(N)C(=O)C(=C)Cl -> C=C(Cl)C1(O)CC1=N | 2.11 ± 0.02 | 1.48 ± 0.02
C=C(N)C(=O)C(=C)Cl -> C=C(Cl)C1(O)NC1=C | 2.71 ± 0.09 | 1.49 ± 0.02
C=C(N)C(=O)C(=C)Cl -> C#CC(=O)C(=C)N.Cl | 3.34 ± 0.03 | 1.31 ± 0.02
C[C@@]1(O)CC[C@](C)(F)C1 -> CC1=CC(C)(O)CC1.F | 2.54 ± 0.03 | 0.67 ± 0.03
C[C@@]1(O)CC[C@](C)(F)C1 -> CC1=CCC(C)(O)C1.F | 2.63 ± 0.03 | 0.66 ± 0.03
C[C@@]1(O)CC[C@](C)(F)C1 -> C=C1CCC(C)(O)C1.F | 2.75 ± 0.03 | 0.82 ± 0.03
C[C@@]1(O)CC[C@](C)(F)C1 -> CC1=CCC(C)(F)C1.O | 2.96 ± 0.03 | 0.58 ± 0.03
C[C@@]1(O)CC[C@](C)(F)C1 -> C[C@H]1CC[C@@](C)(O)[C@H]1F | 3.01 ± 0.03 | 0.19 ± 0.03
C[C@@]1(O)CC[C@](C)(F)C1 -> C=C1CCC(C)(F)C1.O | 3.01 ± 0.03 | 0.71 ± 0.03
C[C@@]1(O)CC[C@](C)(F)C1 -> CC1=CC(C)(F)CC1.O | 3.04 ± 0.03 | 0.57 ± 0.03
C[C@@]1(O)CC[C@](C)(F)C1 -> CC(=O)CCC(C)(C)F | 3.62 ± 0.03 | 0.11 ± 0.03
C[C@@]1(O)CC[C@](C)(F)C1 -> CCC(C)(F)CC(C)=O | 3.70 ± 0.03 | 0.17 ± 0.03
C=C(C)CC(C)(Cl)Br -> Br.C=C(C)CC(=C)Cl | 2.12 ± 0.02 | 0.78 ± 0.03
C=C(C)CC(C)(Cl)Br -> Br.C=C(C)/C=C(\C)Cl | 2.14 ± 0.02 | 0.75 ± 0.03
C=C(C)CC(C)(Cl)Br -> C=C(C)CC(=C)Br.Cl | 2.31 ± 0.03 | 0.72 ± 0.02
C=C(C)CC(C)(Cl)Br -> C=C(C)/C=C(\C)Br.Cl | 2.32 ± 0.02 | 0.63 ± 0.02
C=C(C)CC(C)(Cl)Br -> C=C(C)C.C=C(Cl)Br | 2.79 ± 0.02 | 1.21 ± 0.02
C=C(C)CC(C)(Cl)Br -> C=C(C)C(C)(Cl)CBr | 2.80 ± 0.03 | -0.15 ± 0.02
C=C[N+](=O)[O-].CN=[N+]=[N-] -> CN1CC([N+](=O)[O-])N=N1 | 0.60 ± 0.03 | -1.13 ± 0.03
C=C[N+](=O)[O-].CN=[N+]=[N-] -> CN1N=NCC1[N+](=O)[O-] | 0.64 ± 0.03 | -1.27 ± 0.03
C=C[N+](=O)[O-].CN=[N+]=[N-] -> CN1CC1[N+](=O)[O-].N#N | 1.24 ± 0.03 | -2.42 ± 0.03
C=C[N+](=O)[O-].CN=[N+]=[N-] -> CC(CN=[N+]=[N-])[N+](=O)[O-] | 2.90 ± 0.03 | -1.25 ± 0.03
CC#C/C=C\[N+](=O)[O-] -> CC1=C=CC=[N+]([O-])O1 | 1.56 ± 0.03 | 1.34 ± 0.03